Computed reactions, easiest found (gas phase, no zero-point energy; reactants and products apart)

# C/N=C\C(=O)Br.NC1=CCNN1

| product | barrier (kcal/mol) | reaction energy (kcal/mol) |
|---|---|---|
| CN(/C=C(\[O-])Br)C1CN[NH+]=C1N | 16 ± 1 | 8 ± 1 |

* * *

# C=C(P)/C(C)=C(\Cl)C(Cl)CN

| product | barrier (kcal/mol) | reaction energy (kcal/mol) |
|---|---|---|
| C/C(=C(/Cl)[C@@H](Cl)CN)[C@@H]1CP1 | 54 ± 2 | -5 ± 1 |
| C=C(P)C(C)/C(Cl)=C/Cl.C=N | 55 ± 1 | 25 ± 1 |
| CC(/C(Cl)=C\CN)=C(\P)CCl | 70 ± 2 | -1 ± 1 |
| C=C(P)C(C)=C=C(Cl)CN.Cl | 72 ± 1 | 24 ± 1 |